Lowest calculated barriers found (electronic energies, gas phase; relative to separate molecules)

product, barrier, reaction energy (kJ/mol)

# C#N.O/C=C/C(F)F
N=CC(C=O)C(F)F	101 ± 2	-57 ± 2
C=NC(C=O)C(F)F	185 ± 2	-21 ± 2
N=CC(O)C=C(F)F	202 ± 2	3 ± 2
C=NC(O)C=C(F)F	208 ± 2	18 ± 2
N=CO/C=C/C(F)F	232 ± 2	-38 ± 2


# C#N.O/C=C/B(O)O
N=CC(C=O)B(O)O	113 ± 2	-55 ± 2
O/C=N\B(O)/C=C/O	188 ± 2	14 ± 2
C=NC(C=O)B(O)O	190 ± 2	-19 ± 2
N=CO/C=C/B(O)O	241 ± 2	-28 ± 2
N=COB(O)/C=C/O	252 ± 2	-37 ± 2


# C#N.Cc1ccc(/C=C/O)cc1
CC1=C[C@@H]2N=C[C@H](O)C=C2C=C1	151 ± 4	28 ± 4


# C#N.O/C=C\[SiH3]
N=CC([SiH3])C=O	99 ± 2	-62 ± 2
C=NC([SiH3])C=O	186 ± 2	-21 ± 2
C=NC(O)C=[SiH2]	205 ± 2	83 ± 2
N=CC(O)C=[SiH2]	214 ± 2	55 ± 2
N=CO/C=C\[SiH3]	233 ± 2	-36 ± 2


# C#N.O/C=C/c1ccncc1
O[C@@H]1C=N[C@@H]2C=NC=CC2=C1	162 ± 3	32 ± 3
C=NC(C=O)c1ccncc1	178 ± 3	-22 ± 3


# F.O/C=C/S
OC(F)CS	162 ± 1	-90 ± 2
OCC(F)S	219 ± 1	-47 ± 1